Isomers, calculated energies in eV (gas phase, no zero-point energy; best shapes found; ±0.03 eV)

| isomer | energy |
|---|---|
| NC1SC=C(F)C1=C=CF | 0.00 |
| N=CC(=C=CF)C(F)C=S | 0.70 |
| F/C=C1\S[C@H]2NC=C1[C@H]2F | 1.01 |
| N/C=C(\C#CF)C(F)C=S | 1.10 |

---

| isomer | energy |
|---|---|
| CC(C)=C(C)CNC=O | 0.00 |
| C=C1CNC(O)C1(C)C | 0.35 |
| CC(C)=C(C)C/N=C/O | 0.54 |
| C=C(C)C(C)(C)OC=N | 0.65 |
| C=C(C)C1(C)CNCO1 | 0.72 |